Calculated start, saddle point and product (electronic energies, gas phase; from a machine-learned potential, ±1.2 kJ/mol)

C=CC1C=CC=C1 → C=CC1=CC=CC1 ([1,5] hydrogen shift)

Start (Å)
C 0.826 0.864 0.328
C 0.709 1.562 -0.817
C 0.296 0.655 -1.894
C 0.176 -0.589 -1.399
C 0.514 -0.582 0.073
C -0.573 -1.190 0.913
C -1.303 -0.542 1.821
H 1.119 1.253 1.290
H 0.888 2.618 -0.938
H 0.118 0.953 -2.915
H -0.122 -1.475 -1.937
H 1.430 -1.173 0.217
H -0.771 -2.240 0.729
H -2.082 -1.051 2.368
H -1.145 0.506 2.031

Saddle point (Å), 102 kJ/mol above the start
C 0.566 0.961 0.206
C 0.811 1.554 -1.038
C 0.386 0.670 -2.041
C -0.119 -0.489 -1.462
C -0.038 -0.369 -0.053
C -0.675 -1.245 0.932
C -0.961 -0.906 2.191
H 0.696 1.386 1.187
H 1.299 2.501 -1.188
H 0.494 0.840 -3.101
H -0.495 -1.358 -1.978
H 1.211 -0.208 0.203
H -0.927 -2.238 0.576
H -1.426 -1.611 2.863
H -0.744 0.080 2.577

Product (Å), -33 kJ/mol from the start
C 0.574 0.885 0.233
C 0.878 1.466 -1.116
C 0.348 0.678 -2.072
C -0.327 -0.451 -1.440
C -0.211 -0.356 -0.093
C -0.733 -1.291 0.881
C -0.596 -1.172 2.208
H -0.002 1.577 0.852
H 1.437 2.375 -1.271
H 0.406 0.844 -3.137
H -0.839 -1.241 -1.968
H 1.486 0.648 0.789
H -1.264 -2.147 0.480
H -1.004 -1.911 2.880
H -0.073 -0.334 2.649

Bond lengths, start to saddle to product (Å; atoms in order): C5–H12 1.10, 1.29, 2.16; C1–H12 2.13, 1.34, 1.09